Computed reactions, easiest found (gas phase, no zero-point energy; products apart; ±3 kJ/mol)

reaction, barrier, reaction energy (kJ/mol)
CC[Si@]1(O)[C@H](N)N[SiH2][C@@H]1P -> CC[Si@]1(O)C=N[SiH2][C@@H]1P.N | 214 | +75
CC[Si@]1(O)[C@H](N)N[SiH2][C@@H]1P -> CC[Si@]1([O-])[NH2+]CN[SiH2][C@@H]1P | 279 | +25
CC[Si@]1(O)[C@H](N)N[SiH2][C@@H]1P -> CC[Si](=O)C(N)N[SiH2]CP | 284 | +157
CC[Si@]1(O)[C@H](N)N[SiH2][C@@H]1P -> CC[Si@H](O)[C@H](N)N[SiH2]C=P | 286 | +125
CC[Si@]1(O)[C@H](N)N[SiH2][C@@H]1P -> CC.N[C@@H]1N[SiH2][C@H](P)[Si]1=O | 297 | +176
CC[Si@]1(O)[C@H](N)N[SiH2][C@@H]1P -> CC/[Si](O)=C(/P)[SiH2]NCN | 362 | +126
OC(O)(CCl)CC(F)F -> O.O=C(CCl)CC(F)F | 201 | +49
OC(O)(CCl)CC(F)F -> Cl.O=C(CO)CC(F)F | 238 | +58
OC(O)(CCl)CC(F)F -> Cl.O=C(O)CCC(F)F | 270 | -36
OC(O)(CCl)CC(F)F -> F.OC(O)(/C=C/F)CCl | 287 | +101
OC(O)(CCl)CC(F)F -> O.O/C(=C\C(F)F)CCl | 293 | +84
OC(O)(CCl)CC(F)F -> O.O/C(=C/C(F)F)CCl | 300 | +93
OC(O)(CCl)CC(F)F -> F.OC(O)(/C=C\F)CCl | 303 | +105
OC(O)(CCl)CC(F)F -> O.O/C(=C/Cl)CC(F)F | 311 | +87
OC(O)(CCl)CC(F)F -> CCl.O=C(O)CC(F)F | 345 | +3
OC(O)(CCl)CC(F)F -> CC(F)F.O=C(O)CCl | 348 | +7
CN1CCC2=CCP21 -> C=CC1=PN(C)CC1 | 39 | -88
CN1CCC2=CCP21 -> C=NCCC1=PCC1 | 183 | +12
CN1CCC2=CCP21 -> CNCCC1=CC=P1 | 218 | +132
CN(O)C1CONC1=S -> CN(O)C1CON=C1S | 153 | -5
CN(O)C1CONC1=S -> C/N=C1\CONC1=S.O | 239 | -85
CN(O)C1CONC1=S -> C=NC1CONC1=S.O | 248 | -89
CC(C)(C)C(O)(O)CBr -> CC(C)(C)C(=O)CBr.O | 196 | +44
CC(C)(C)C(O)(O)CBr -> Br.CC(C)(C)C(=O)CO | 204 | +61
CC(C)(C)C(O)(O)CBr -> CC(C)(C)CC(O)(O)Br | 243 | +4
CC(C)(C)C(O)(O)CBr -> Br.CC(C)(C)C1(O)CO1 | 270 | +143
CC(C)(C)C(O)(O)CBr -> CC(C)(C)/C(O)=C/Br.O | 270 | +67
CC(C)(C)C(O)(O)CBr -> CBr.CC(C)(C)C(=O)O | 313 | -7
CC(C)(C)C(O)(O)CBr -> CC(C)C.O=C(O)CBr | 348 | +15
CC(C)(C)C(O)(O)CBr -> CC(O)(O)C(C)(C)CBr | 493 | -5
CC#CC(O)(O)CCC#N -> CC#CC(=O)CCC#N.O | 186 | +25
CC#CC(O)(O)CCC#N -> C=CC#N.CC=C=C(O)O | 247 | +132
CC#CC(O)(O)CCC#N -> CC#CC1(O)CCC(=N)O1 | 264 | -13
CC#CC(O)(O)CCC#N -> C#CC.N#CCCC(=O)O | 284 | -7
CC#CC(O)(O)CCC#N -> C=C=C=C(O)CCC#N.O | 295 | +104
CC#CC(O)(O)CCC#N -> CC1=C2C(=N1)CCC2(O)O | 332 | +197